Calculated reaction energies (gas phase, electronic energies; products apart; from a machine-learned potential, ±0.8 kcal/mol)

CC(C)/C=C/C(=O)OCB(O)O

| product | reaction energy (kcal/mol) | kind |
|---|---|---|
| CC(C)/C=C/C1(O)OCB(O)O1 | 16 |  |
| CC(C)/C=C/C(=O)OB(O)CO | 8 |  |
| CC(C)C1CC(=O)OCB(O)O1 | 2 |  |
| CC(C)/C=C/[C]O.O=CB(O)O | 90 |  |

* * *

CC(=O)NCOC(=O)/C=C/c1ccc(Cl)cc1

| product | reaction energy (kcal/mol) | kind |
|---|---|---|
| C=NC(C)=O.O=C(O)/C=C/c1ccc(Cl)cc1 | 28 |  |

* * *

C=CC(=O)OCN

| product | reaction energy (kcal/mol) | kind |
|---|---|---|
| C=CC(=O)O.C=N | 20 |  |
| CC1NCOC1=O | -8 |  |
| C=CC1(O)NCO1 | 30 |  |
| C=C=C(O)OCN | 48 | [1,3] hydrogen shift |